Calculated reactions, lowest barriers found (gas phase, no zero-point energy; reactants and products apart; closed-shell steps only; machine-learned potential)

From C[C@@H]1[C@@H]2C[C@]12O.S=NOC1CC1

| product | barrier (kcal/mol) | reaction energy (kcal/mol) |
|---|---|---|
| C[C@@H]1[C@@H]2C[C@]12OSNOC1CC1 | 43.3 ± 0.9 | -9.2 ± 0.8 |

---

From FC1SC1=C=S.O=C1C2=C1C2

| product | barrier (kcal/mol) | reaction energy (kcal/mol) |
|---|---|---|
| [O-]C1=C2C[C@@]12[S+]=C=C1S[C@H]1F | 6.9 ± 0.8 | 5.6 ± 1.1 |

---

From CC[C@@H](C)[C@H](C)C=N

| product | barrier (kcal/mol) | reaction energy (kcal/mol) |
|---|---|---|
| C/C=C/C.C/C=C/N | 60.5 ± 0.6 | 23.4 ± 0.6 |
| C/C=C\N.C=CCC | 66.3 ± 0.6 | 25.6 ± 0.6 |
| CCC(C)/C(C)=C\N | 71.8 ± 0.6 | 0.1 ± 0.6 |
| C=CC(C)CC.C=N | 88.8 ± 2.1 | 28.4 ± 0.6 |
| C#N.CCC(C)CC | 103.2 ± 0.6 | 8.9 ± 0.6 |

---

From C=C1CC1(O)P.C=C1CNCP1

| product | barrier (kcal/mol) | reaction energy (kcal/mol) |
|---|---|---|
| O[C@@]1(P)C[C@@H]1CCC1=PCNC1 | 19.8 ± 0.8 | -41.6 ± 0.8 |
| C=C1C[C@@]1(P)OC[C@@H]1CNCP1 | 54.5 ± 0.9 | -15.5 ± 0.8 |

---

From C[C@@H]1C[C@H](Cl)C[Si@@H]1[SiH3]

| product | barrier (kcal/mol) | reaction energy (kcal/mol) |
|---|---|---|
| C=CCC(C)[SiH2][SiH2]Cl | 48.8 ± 0.6 | -10.2 ± 0.6 |
| C[C@@H]1C=CC[Si@@H]1[SiH3].Cl | 49.1 ± 0.6 | 16.8 ± 0.6 |
| C[C@@H]1CC=C[Si@@H]1[SiH3].Cl | 50.6 ± 0.6 | 17.3 ± 0.6 |
| C[C@H](C[C@@H](C)Cl)[SiH]=[SiH2] | 82.7 ± 0.6 | 37.2 ± 0.6 |

---

From C=N[C@@](C)(Br)[C@@](C)(Cl)CC

| product | barrier (kcal/mol) | reaction energy (kcal/mol) |
|---|---|---|
| C/C=C(\C)Cl.C/N=C(/C)Br | 56.3 ± 0.7 | 15.7 ± 0.7 |
| C/N=C(/C)Br.C=C(Cl)CC | 57.9 ± 0.7 | 16.9 ± 0.7 |
| C/N=C(\C)Br.C=C(Cl)CC | 62.3 ± 0.7 | 23.9 ± 0.7 |

---

From CCc1c[n+](C)[c-]n1C

| product | barrier (kcal/mol) | reaction energy (kcal/mol) |
|---|---|---|
| CCC1[C]N(C)[C]N1C | 64.8 ± 0.6 | 47.0 ± 0.6 |
| CCC1=[C-][NH+](C)[C]N1C | 89.9 ± 0.6 | 73.1 ± 0.6 |
| CCC1=CN(C)/C1=N/C | 89.9 ± 0.7 | 21.9 ± 0.6 |
| CCC1(/C=N/C)[C]N1C | 94.9 ± 0.6 | 56.5 ± 0.6 |

---

From C=CO[C@@H]1C(=S)CC[Si@H]1C

| product | barrier (kcal/mol) | reaction energy (kcal/mol) |
|---|---|---|
| C[SiH]1C=C(SCC=O)CC1 | 20.8 ± 0.7 | -20.4 ± 0.7 |
| C=C=O.C[SiH]1C=C(S)CC1 | 45.0 ± 0.7 | -0.9 ± 0.7 |
| C[Si@@]12CCO[C@@H]1C(=S)CC2 | 66.5 ± 0.8 | -20.2 ± 0.7 |